Easiest reactions found, calculated (electronic energies, gas phase; products apart; ±0.7 kcal/mol)

CC1CCN=C1C(=O)CF

| product | barrier (kcal/mol) | reaction energy (kcal/mol) |
|---|---|---|
| CC1CC[NH+]=C1/C([O-])=C/F | 49.2 | +22.5 |
| C.O=C(CF)C1=CCC=N1 | 81.0 | +18.2 |
| C=NC(C(=O)CF)=C(C)C | 87.8 | +22.2 |
| CC1CC=N/C1=C(/O)CF | 89.8 | +4.8 |